Calculated reactions, lowest barriers found (gas phase, electronic energies; products apart)

Reactions of N=C/C=C/CC(=O)O
  C=CCC=N.O=C=O   activation energy 49.4 ± 0.6 kcal/mol, reaction energy -1.3 ± 0.6 kcal/mol
  N=C/C=C/C=C=O.O   activation energy 73.8 ± 0.6 kcal/mol, reaction energy 33.0 ± 0.6 kcal/mol
  C/C=C/C=N.O=C=O   activation energy 74.7 ± 0.6 kcal/mol, reaction energy -7.4 ± 0.6 kcal/mol
  N/C=C\C=C\C(=O)O   activation energy 79.1 ± 0.6 kcal/mol, reaction energy -5.0 ± 0.6 kcal/mol
  N=CC1CCC(=O)O1   activation energy 79.8 ± 0.6 kcal/mol, reaction energy -5.0 ± 0.6 kcal/mol
  N=C[C@@H]1C=C[C@H](O)O1   activation energy 82.5 ± 2.1 kcal/mol, reaction energy 20.4 ± 0.6 kcal/mol
  N#C/C=C/CC(=O)O.[H][H]   activation energy 104.5 ± 2.1 kcal/mol, reaction energy 17.5 ± 0.6 kcal/mol
  C#N.C=CCC(=O)O   activation energy 105.3 ± 0.6 kcal/mol, reaction energy 12.4 ± 0.6 kcal/mol

Reactions of C=C/C=N\C(C)=O
  CC1=NC=CCO1   activation energy 26.5 ± 0.5 kcal/mol, reaction energy -2.0 ± 0.5 kcal/mol
  CC1=N[C@@H]2C[C@@H]2O1   activation energy 54.2 ± 0.5 kcal/mol, reaction energy 6.3 ± 0.5 kcal/mol
  CC/C=C\N=C=O   activation energy 58.7 ± 0.5 kcal/mol, reaction energy -11.1 ± 0.5 kcal/mol
  C/C(O)=N/C1C=C1   activation energy 65.2 ± 0.5 kcal/mol, reaction energy 41.2 ± 0.5 kcal/mol
  C=C/C=[NH+]\C(=C)[O-]   activation energy 67.1 ± 0.5 kcal/mol, reaction energy 36.8 ± 0.5 kcal/mol

Reactions of O=C/N=C/C=C\Cl
  O=CN1C=CC1Cl   activation energy 51.0 ± 0.5 kcal/mol, reaction energy 11.4 ± 0.5 kcal/mol
  O=CNC=C=CCl   activation energy 66.6 ± 0.5 kcal/mol, reaction energy 7.6 ± 0.5 kcal/mol
  N#C/C=C\Cl.[C-]#[O+].[H][H]   activation energy 68.4 ± 0.5 kcal/mol, reaction energy 20.8 ± 0.5 kcal/mol
  N=C/C=C\Cl.[C-]#[O+]   activation energy 71.1 ± 0.6 kcal/mol, reaction energy 1.6 ± 0.5 kcal/mol
  C=O.N#C/C=C\Cl   activation energy 75.4 ± 0.5 kcal/mol, reaction energy 15.6 ± 0.5 kcal/mol

Reactions of S/N=C/C=C\Br
  SN1C=CC1Br   activation energy 46.1 ± 0.4 kcal/mol, reaction energy 21.2 ± 0.4 kcal/mol
  SNC=C=CBr   activation energy 67.8 ± 0.4 kcal/mol, reaction energy 22.1 ± 0.4 kcal/mol
  C=C(Br)/C=N/S   activation energy 95.6 ± 0.5 kcal/mol, reaction energy 2.5 ± 0.4 kcal/mol

Reactions of CC/C=C/C=N/[SiH3]
  CCC1C=CN1[SiH3]   activation energy 46.0 ± 0.5 kcal/mol, reaction energy 16.2 ± 0.5 kcal/mol
  [SiH3]N/C=C\C1CC1   activation energy 56.3 ± 0.5 kcal/mol, reaction energy 7.3 ± 0.5 kcal/mol
  C/C=C\C=C/N[SiH3]   activation energy 61.5 ± 0.5 kcal/mol, reaction energy -3.2 ± 0.5 kcal/mol
  CC/C=C/[CH-][NH+]=[SiH2]   activation energy 64.0 ± 0.5 kcal/mol, reaction energy 26.8 ± 0.5 kcal/mol
  CCC=C=CN[SiH3]   activation energy 67.2 ± 0.5 kcal/mol, reaction energy 14.5 ± 0.5 kcal/mol
  C/C=C\C=C\N[SiH3]   activation energy 80.0 ± 0.5 kcal/mol, reaction energy -3.9 ± 0.5 kcal/mol
  [SiH3]/N=C/CC1CC1   activation energy 89.4 ± 0.5 kcal/mol, reaction energy 10.0 ± 0.5 kcal/mol

Reactions of N=C/C=C\O
  N/C=C\C=O   activation energy 26.5 ± 0.3 kcal/mol, reaction energy -15.9 ± 0.3 kcal/mol